Calculated reactions, lowest barriers found (gas phase, no zero-point energy; reactants and products apart; closed-shell steps only)

Start: COCO/C(C)=C/F

| product | barrier (kcal/mol) | reaction energy (kcal/mol) |
|---|---|---|
| C=O.CC(=O)C(C)F | 77 ± 1 | -11 ± 1 |
| C=O.CO/C(C)=C/F | 81 ± 1 | 16 ± 1 |

Start: C=N/C=N\OCSNC1NO1

| product | barrier (kcal/mol) | reaction energy (kcal/mol) |
|---|---|---|
| C=N/C=N\OCSN/C=[NH+]\[O-] | 41 ± 1 | -9 ± 1 |
| C=N/C=N\OCSN/C=N/O | 50 ± 1 | -18 ± 1 |

Start: C[C@H]1N=C(N)[Si@@H](C)[C@@H]1O

| product | barrier (kcal/mol) | reaction energy (kcal/mol) |
|---|---|---|
| C[C@H]1NC(=N)[Si@@H](C)[C@@H]1O | 47 ± 1 | 2 ± 1 |
| CC1=C[SiH](C)C(N)=N1.O | 69 ± 1 | 0 ± 1 |

Start: C1COSC1.O=C1ONCS1

| product | barrier (kcal/mol) | reaction energy (kcal/mol) |
|---|---|---|
| C1COC2(ONCS2)OSC1 | 57 ± 2 | 2 ± 1 |
| O=C(SCNO)C1CCSO1 | 77 ± 1 | -3 ± 1 |

Start: BN1CCCC1.Cc1oc(=S)osoc1Br

| product | barrier (kcal/mol) | reaction energy (kcal/mol) |
|---|---|---|
| C/C(OC=S)=C(\Br)OSOBN1CCCC1 | 38 ± 1 | -49 ± 1 |

Start: CC/C=C/C=N.N=CCC(O)=S

| product | barrier (kcal/mol) | reaction energy (kcal/mol) |
|---|---|---|
| CC[C@H](C=C=N)[C@H](N)CC(O)=S | 41 ± 1 | -12 ± 1 |
| CCCC(C=N)OC(=S)CC=N | 53 ± 1 | -9 ± 1 |